Easiest reactions found, calculated (electronic energies, gas phase; reactants and products apart; closed-shell steps only)

From BC1CCC=C1[SiH2]O
  O[SiH2][C@@]12B[C@@H]1CCC2   Ea = 15.8 ± 0.6 kcal/mol; energy change 10.7 ± 0.6 kcal/mol
  O[SiH2]C1=CCCBC1   Ea = 35.2 ± 0.6 kcal/mol; energy change -12.6 ± 0.6 kcal/mol
  B/C=C(/CC=C)[SiH2]O   Ea = 79.5 ± 0.6 kcal/mol; energy change 16.1 ± 0.6 kcal/mol

---

From O=CN1COC(CS)C1
  C=NCC(O)CSC=O   Ea = 47.2 ± 0.6 kcal/mol; energy change 11.9 ± 0.6 kcal/mol
  O=CN(CO)C/C=C/S   Ea = 66.6 ± 0.6 kcal/mol; energy change 6.3 ± 0.6 kcal/mol
  O=CN(CO)C/C=C\S   Ea = 67.9 ± 0.6 kcal/mol; energy change 5.8 ± 0.6 kcal/mol
  C=O.SCC1CN=CO1   Ea = 72.4 ± 0.6 kcal/mol; energy change 26.2 ± 0.6 kcal/mol
  O=CSCC1CNCO1   Ea = 74.8 ± 0.7 kcal/mol; energy change 4.7 ± 0.6 kcal/mol
  SCC1CN=CO1.[C-]#[O+].[H][H]   Ea = 79.9 ± 0.6 kcal/mol; energy change 31.4 ± 0.6 kcal/mol
  COC(CS)CN=C=O   Ea = 81.3 ± 0.6 kcal/mol; energy change 6.2 ± 0.6 kcal/mol
  O[C@@H]1[C@H](S)[C@@H]2CN1CO2   Ea = 82.5 ± 0.6 kcal/mol; energy change 12.1 ± 0.6 kcal/mol
  O=CN(/C=C\CS)CO   Ea = 84.7 ± 0.7 kcal/mol; energy change 6.5 ± 0.6 kcal/mol

---

From CC#C[C@@]12C[C@@H]1[C@]2(C)F
  C=C(C#CC)/C=C(\C)F   Ea = 46.9 ± 0.6 kcal/mol; energy change -22.4 ± 0.6 kcal/mol
  C=C(F)C1CC1=C=CC   Ea = 55.2 ± 0.6 kcal/mol; energy change 0.1 ± 0.7 kcal/mol
  C=C=C=C1CCC1(C)F   Ea = 71.5 ± 0.6 kcal/mol; energy change -6.3 ± 0.6 kcal/mol

---

From CCC1=C(Cl)OCCC1Cl
  CCC1=CCCOC1(Cl)Cl   Ea = 39.3 ± 0.7 kcal/mol; energy change 4.1 ± 0.7 kcal/mol
  C=C.CC/C(=C\Cl)C(=O)Cl   Ea = 49.8 ± 0.7 kcal/mol; energy change 21.8 ± 0.7 kcal/mol
  C=C[C@@H](Cl)[C@@H](CC)C(=O)Cl   Ea = 67.8 ± 0.7 kcal/mol; energy change -2.4 ± 0.7 kcal/mol
  CCC(=C=O)C(Cl)CCCl   Ea = 94.5 ± 0.7 kcal/mol; energy change 5.9 ± 0.7 kcal/mol
  CC/C(=C\Cl)C(Cl)CC=O   Ea = 110.2 ± 0.7 kcal/mol; energy change 8.5 ± 0.7 kcal/mol

---

From C/C(O)=C\NS.C=C/C=C/F
  CC(=O)[C@@H](NS)[C@@H](C)/C=C/F   Ea = 26.1 ± 0.8 kcal/mol; energy change -32.3 ± 0.8 kcal/mol
  C[C@@H](/C=C/F)[C@](C)(O)/C=N/S   Ea = 28.0 ± 0.8 kcal/mol; energy change -29.6 ± 0.8 kcal/mol
  CC(O)(/C=N/S)CC/C=C/F   Ea = 30.8 ± 0.8 kcal/mol; energy change -28.9 ± 0.8 kcal/mol

---

From C=C(O)[C@@]1(C)C[C@H]1S
  C/C(O)=C(\C)CC=S   Ea = 26.3 ± 0.6 kcal/mol; energy change -9.3 ± 0.6 kcal/mol
  CC(=O)[C@@]1(C)C[C@H]1S   Ea = 59.5 ± 0.6 kcal/mol; energy change -12.1 ± 0.6 kcal/mol
  C=C(O)C(C)(C)C=S   Ea = 61.6 ± 0.6 kcal/mol; energy change -6.8 ± 0.6 kcal/mol

---

From C[C@@H]1O[C@H]2N[C@H]2O[C@@H]1Cl
  C[C@@H]1OC(=N)CO[C@@H]1Cl   Ea = 61.7 ± 0.7 kcal/mol; energy change -22.9 ± 0.6 kcal/mol
  C[C@]1(Cl)CO[C@@H]2N[C@@H]2O1   Ea = 62.8 ± 0.7 kcal/mol; energy change -1.2 ± 0.6 kcal/mol
  C[C@@H]1OCC(=N)O[C@@H]1Cl   Ea = 62.9 ± 2.1 kcal/mol; energy change -21.4 ± 0.6 kcal/mol
  C[C@H](O)[C@@H](Cl)O[C@H]1C=N1   Ea = 64.6 ± 0.6 kcal/mol; energy change 16.6 ± 0.6 kcal/mol
  C[C@H](O[C@@H]1C=N1)[C@H](O)Cl   Ea = 66.7 ± 0.6 kcal/mol; energy change 16.3 ± 0.6 kcal/mol
  C[C@@H]1N[C@H](C=O)O[C@@H]1Cl   Ea = 75.7 ± 0.7 kcal/mol; energy change -22.1 ± 0.6 kcal/mol

---

From FC1=CN1C1CO1
  FC1=COCC=N1   Ea = 14.4 ± 2.1 kcal/mol; energy change -85.4 ± 0.5 kcal/mol
  FC1=N[C@@H]2O[C@@H]2C1   Ea = 15.4 ± 2.1 kcal/mol; energy change -89.2 ± 0.5 kcal/mol
  FC1=CN=CCO1   Ea = 26.2 ± 0.5 kcal/mol; energy change -88.8 ± 0.5 kcal/mol
  C=COC1N=C1F   Ea = 44.4 ± 0.5 kcal/mol; energy change -48.4 ± 0.5 kcal/mol
  C1=CO1.FC1=NC1   Ea = 46.9 ± 0.5 kcal/mol; energy change 36.7 ± 0.5 kcal/mol